Calculated barriers (electronic energies, gas phase; closed-shell steps only; from a machine-learned potential, ±2 kJ/mol)

CB(N)[C@H:1]1CC[C@@H:2]1[OH:3] → CB(N)[C:1]1=[CH:2]CC1.[OH2:3] (loss of water): broken C1-H4, C2-O3; formed O3-H4; barrier 285 kJ/mol

CB(N)[C@H:1]1CC[C@@H:2]1[OH:3] → CB(N)[CH2:1]CC[CH:2]=[O:3] (rearrangement): broken C1-C2, O3-H4; formed C1-H4; barrier 306 kJ/mol

CB(N)[C@H]1C[CH2:1][C@@H:2]1[OH:3] → CB(N)C1C[CH:1]=[CH:2]1.[OH2:3] (loss of water): broken C1-H4, C2-O3; formed O3-H4; barrier 314 kJ/mol

CB(N)[C@H]1C[CH2:1][C@@H:2]1[OH:3] → CB(N)C(C[CH3:1])[CH:2]=[O:3] (rearrangement): broken C1-C2, O3-H4; formed C1-H4; barrier 316 kJ/mol

C[B:1]([NH2:2])[C@H:3]1CC[C@@H]1O → C[B:1]=[NH:2].OC1CC[CH2:3]1 (fragmentation): broken B1-C3, N2-H4; formed C3-H4; barrier 346 kJ/mol

CC1=[C:1]2[C-:2](C)[NH+:3]12 → CC([C:1]#[C:2]C)=[NH:3] (rearrangement): broken C1-N3, C2-N3; barrier 25 kJ/mol

N=C=C1C[C@H](N)[C@H]1[C@@H:1]([OH:2])[Br:3] → N=C=C1C[C@H](N)[C@H]1[CH:1]=[O:2].[BrH:3] (loss of hydrogen bromide): broken C1-Br3, O2-H4; formed Br3-H4; barrier 122 kJ/mol

N[C@H]1C[C:2](=C=[NH:1])[C@@H:3]1[C@@H:4](O)Br → NC(C[C:2]#C[NH2:1])/[CH:3]=[C:4](/O)Br (rearrangement): broken C2-C3, C4-H5; formed N1-H5; barrier 244 kJ/mol

N[C@H]1C[C:3](=[C:2]=[NH:1])[C@@H]1[C@@H](O)Br → N[C@H]1C[C@@:3]2([C@@H]1[C@@H](O)Br)[N:1]=[CH:2]2 (rearrangement): broken N1-H4; formed N1-C3, C2-H4; barrier 277 kJ/mol

N=C=C1C[C@@H:1]([NH2:2])[C@@H:3]1[C@H](O)Br → N=C=C(C[CH:1]=[NH:2])[CH2:3]C(O)Br (rearrangement): broken C1-C3, N2-H4; formed C3-H4; barrier 360 kJ/mol

N=C=C1[C@@H]([C@H](O)Br)[C@H:2]([NH2:3])[CH2:1]1 → N=C=C([C@@H]([C@H](O)Br)[CH:2]=[NH:3])[CH3:1] (rearrangement): broken C1-C2, N3-H4; formed C1-H4; barrier 376 kJ/mol

NC/[CH:1]=C/C=C\C=[CH2:2] → NC[CH:1]1C=CC=C[CH2:2]1 (ring closure (ring of 6)): formed C1-C2; barrier 131 kJ/mol

C=C/[CH:3]=[CH:2]\C=[CH:1]\CN → C=C[CH2:3][C:2]1=C[CH:1]1CN (rearrangement): broken C2-H4; formed C1-C2, C3-H4; barrier 358 kJ/mol

Cl[C:2]#CC=C=N[OH:1] → Cl[CH:2]=C=CC#[N+][O-:1] ([1,6] hydrogen shift): broken O1-H3; formed C2-H3; barrier 228 kJ/mol

CC(C)(Br)C(C)([SiH3])[CH2:1][CH2:2][NH2:3] → CC(C)(Br)C(C)([SiH3])[CH:1]=[CH2:2].[NH3:3] (loss of ammonia): broken C1-H4, C2-N3; formed N3-H4; barrier 278 kJ/mol

CC(C)(Br)C(C)(C[CH2:2][NH2:3])[SiH3:1] → CC(C)(Br)C(C)(C[CH3:2])[SiH2:1][NH2:3] (rearrangement): broken Si1-H4, C2-N3; formed Si1-N3, C2-H4; barrier 321 kJ/mol

CC(C)(Br)C(C)([SiH3])[CH2:1][CH2:2][NH2:3] → CC(C)(Br)C(C)([SiH3])[CH3:1].[CH2:2]=[NH:3] (fragmentation): broken C1-C2, N3-H4; formed C1-H4; barrier 435 kJ/mol